Computed reactions, easiest found (gas phase, no zero-point energy; reactants and products apart; closed-shell steps only)

Reactions of CC(=O)/N=C\c1cccs1
* CC1=NC=C2C=CC(O1)S2, barrier 65.8 ± 0.7 kcal/mol, energy change +57.6 ± 0.7 kcal/mol

---

Reactions of C=CCC1NS1.N#CC(=O)Cl
* N=C(C/C=C/C1NS1)C(=O)Cl, barrier 28.0 ± 0.8 kcal/mol, energy change -20.1 ± 0.8 kcal/mol
* ClC1=C=NC[C@H](C[C@@H]2NS2)O1, barrier 56.5 ± 0.8 kcal/mol, energy change +34.6 ± 0.8 kcal/mol
* N#CC/C=C/C1NS1.O=CCl, barrier 58.9 ± 2.1 kcal/mol, energy change -10.7 ± 0.8 kcal/mol

---

Reactions of CC(=O)/N=C\O
* C/C(O)=N/C=O, barrier 3.3 ± 0.4 kcal/mol, energy change 0.0 ± 0.4 kcal/mol
* C=C(O)NC=O, barrier 65.2 ± 0.4 kcal/mol, energy change +8.2 ± 0.4 kcal/mol
* C=C(O)/N=C\O, barrier 71.9 ± 0.4 kcal/mol, energy change +20.7 ± 0.4 kcal/mol